Computed reactions, easiest found (electronic energies, gas phase; products apart)

reaction, reaction energy, barrier (kJ/mol)
C#CC(C)(C)C(S)=C=CC -> C=C=C(C)C.CC=C=C=S | 80 ± 3 | 188 ± 3
C#CC(C)(C)C(S)=C=CC -> C#CC(C)(C)C(=S)/C=C/C | -68 ± 3 | 195 ± 3
C#CC(C)(C)C(S)=C=CC -> C=C1SC(=C=CC)C1(C)C | -88 ± 3 | 209 ± 9
C#CC(C)(C)C(S)=C=CC -> C#CC(C)(C)C1=C(CC)S1 | 44 ± 3 | 234 ± 3